Calculated reactions (gas phase, no zero-point energy; relative to separate molecules; from a machine-learned potential, ±0.7 kcal/mol)

reactant: c1cc[cH:4]c([OH:3])c1.c1ccc(O[CH:2]=[CH2:1])cc1
product: C1=CC(=[O:3])[C@@H:4]([C@@H:2](Oc2ccccc2)[CH3:1])C=C1
bonds: broken O3-H5; formed C1-H5, C2-C4
reaction energy: -6.5 kcal/mol
barrier: 30.1 kcal/mol